Lowest calculated barriers found (gas phase, no zero-point energy; closed-shell steps only)

Start: CC[C@@H]1[C@@H]2CCC[C@H]12

| product | reaction energy (eV) | barrier (eV) | kind |
|---|---|---|---|
| CCC=C1CCCC1 | -0.39 ± 0.01 | 2.77 ± 0.02 |  |
| C1CCC(C2CC2)C1 | 0.01 ± 0.01 | 3.82 ± 0.09 |  |